Calculated barriers (gas phase, no zero-point energy; relative to separate molecules; closed-shell steps only)

**CC[C@@H]1C=C[C@@H](C)[Si@H]1C**

| product | barrier (kcal/mol) |
|---|---|
| C.CCC1=CC=C[SiH]1C | 74 ± 1 |

---

**C=C(C)C1=NC1**

| product | barrier (kcal/mol) |
|---|---|
| [C-]#[N+]CC(=C)C | 62 ± 1 |
| C=C(C)C1=CN1 | 64 ± 1 |
| C/N=C1C=C\1C | 82 ± 1 |
| CC(C)=C1C=N1 | 83 ± 1 |
| C.C=C=C1C=N1 | 106 ± 2 |

---

**C[C@H]1C[C@@H](F)[C@@H](S)C1**

| product | barrier (kcal/mol) |
|---|---|
| C[C@H]1C=C[C@@H](S)C1.F | 56 ± 1 |
| C[C@@H]1C=C[C@H](F)C1.S | 68 ± 1 |
| C[C@@H]1CC[C@](F)(S)C1 | 89 ± 1 |

---

**CNSNCCOCN**

| product | barrier (kcal/mol) |
|---|---|
| CN=S.NCCOCN | 54 ± 1 |
| C=N.CNSNCCO | 59 ± 1 |

---

**CO[C@@H]1[C@@H](N)[C@H]1C=O**

| product | barrier (kcal/mol) |
|---|---|
| COC(C=C=O)CN | 47 ± 1 |
| CO[C@@H]1[C@H]2N[C@H](O)[C@H]21 | 56 ± 1 |
| CO/C=C(/N)CC=O | 62 ± 1 |
| CO[C@H]1/C(=C\O)[C@@H]1N | 72 ± 1 |

---

**BC(=C=C=C)CN=C**

| product | barrier (kcal/mol) |
|---|---|
| C=C=C=C1BN(C)C1 | 17 ± 1 |
| BC(=C)C=C=C.C#N | 41 ± 1 |
| [BH2-]=C1C#CC[N+](=C)C1 | 51 ± 1 |
| BC1C=NCC1=C=C | 58 ± 2 |

---

**CC(N)(CN)NCN**

| product | barrier (kcal/mol) |
|---|---|
| C=NC(C)(N)CN.N | 56 ± 1 |
| CC(=N)CN.NCN | 58 ± 1 |
| C/C(=C/N)NCN.N | 65 ± 1 |
| C/C(N)=C/N.NCN | 68 ± 1 |
| CC(NCN)C(N)N | 110 ± 1 |

---

**O=C(Cl)N1C=CNC1O**

| product | barrier (kcal/mol) |
|---|---|
| O/C=N/C=C\N=C(/O)Cl | 39 ± 1 |
| O.O=C(Cl)n1ccnc1 | 47 ± 1 |
| O=CN/C=C\NC(=O)Cl | 56 ± 1 |
| O=CNC/C=N/C(=O)Cl | 60 ± 1 |

---

**C=C(CC)C(O)F**

| product | barrier (kcal/mol) |
|---|---|
| C=C(C=O)CC.F | 41 ± 1 |

---

**CSC(Cl)(C=O)C(=O)O**

| product | barrier (kcal/mol) |
|---|---|
| CS/C(Cl)=C\O.O=C=O | 27 ± 1 |
| C=S.O=C(O)/C(Cl)=C/O | 46 ± 1 |
| C=S.O=CC(Cl)=C(O)O | 50 ± 1 |
| CSC(=C=O)C(=O)O.Cl | 55 ± 2 |
| CC(C=O)(SCl)C(=O)O | 75 ± 1 |

---

**CC/C=N\C=O.CSC1(F)CO1**

| product | barrier (kcal/mol) |
|---|---|
| CC[C@@H](/N=C\O)[C@@H]1O[C@@]1(F)SC | 40 ± 1 |
| CCC/N=C\OCSC1(F)CO1 | 62 ± 1 |

---

**C=NC1CSC(=S)CC1=C**

| product | barrier (kcal/mol) |
|---|---|
| C=[NH+]C1CSC([S-])=CC1=C | 40 ± 1 |
| C#N.CC1=CCSC(=S)C1 | 41 ± 1 |
| S=C1C[C@@]23CCN2[C@H]3CS1 | 57 ± 1 |
| C=NC(=C)C(=C)CC(=S)S | 66 ± 2 |
| C=NC1C[SH+]C([S-])=CC1=C | 67 ± 1 |
| C#CCC(=S)SC/C=N/C | 67 ± 1 |
| C=NC(C=S)C(=C)CC=S | 72 ± 1 |